Isomers, calculated energies in kcal/mol (gas phase, no zero-point energy; best shapes found; machine-learned potential, ±0.8 kcal/mol)

O=CCSC(O)(CO)C(=O)P  0
O=C(P)[C@](O)(CO)S[C@H]1CO1  20
O=C(CO)[C@@](O)(P)S[C@H]1CO1  22
OC[C@](O)(S[C@H]1CO1)C(O)=P  29
[O-]C(=P)C(O)(CO)/[S+]=C/CO  38
[O-][C@H]1P[OH+]C[C@]1(O)S[C@H]1CO1  66

---

CC(=O)CC(F)[Si](C)(C)C  0
C[Si](C)(C)C(F)/C=C\CO  19
C[Si](C)(C)[C@H](F)C[C@H]1CO1  29